Calculated reaction energies (electronic energies, gas phase; reactants and products apart; closed-shell steps only; machine-learned potential)

reactant: CB(CN)CN.CC1=NC1(O)F
product: CC(=N)C(O)(F)NC[B-]1(C)C[NH2+]1
reaction energy: -2.23 ± 0.04 eV

---

reactant: C[C@]1(O)C[C@H](C=O)C1
product: CC1=CC(C=O)C1.O
reaction energy: 0.76 ± 0.01 eV

reactant: C[C@]1(O)C[C@H](C=O)C1
product: CC(=O)CC(C)C=O
reaction energy: -0.77 ± 0.01 eV

reactant: C[C@]1(O)C[C@H](C=O)C1
product: CC1(O)CC(=CO)C1
reaction energy: 0.41 ± 0.01 eV

reactant: C[C@]1(O)C[C@H](C=O)C1
product: C=O.CC1(O)C=CC1
reaction energy: 1.58 ± 0.01 eV

reactant: C[C@]1(O)C[C@H](C=O)C1
product: C.O=CC1CC(=O)C1
reaction energy: 0.40 ± 0.01 eV

---

reactant: CS.[N-]=[N+]=Cc1ccco1
product: CSC(N=N)c1ccco1
reaction energy: -0.59 ± 0.03 eV

reactant: CS.[N-]=[N+]=Cc1ccco1
product: CSN/N=C/c1ccco1
reaction energy: -0.62 ± 0.03 eV

reactant: CS.[N-]=[N+]=Cc1ccco1
product: SCN/N=C\c1ccco1
reaction energy: -0.78 ± 0.03 eV

reactant: CS.[N-]=[N+]=Cc1ccco1
product: CN(S)/N=C\c1ccco1
reaction energy: -0.22 ± 0.03 eV

---

reactant: CC1CC=NP[SiH2]1
product: CC1CC=[NH+][P-][SiH2]1
reaction energy: 0.45 ± 0.02 eV

reactant: CC1CC=NP[SiH2]1
product: C=CNP[SiH2]C=C
reaction energy: 0.86 ± 0.02 eV

reactant: CC1CC=NP[SiH2]1
product: CC1CCN=P[SiH2]1
reaction energy: 0.35 ± 0.02 eV

reactant: CC1CC=NP[SiH2]1
product: CCC/C=N\P=[SiH2]
reaction energy: 1.20 ± 0.02 eV

reactant: CC1CC=NP[SiH2]1
product: C[C@@H]1CC=N[Si@@H]1P
reaction energy: -0.63 ± 0.02 eV

---

reactant: N#CSC(N)=C=O
product: N=C=C=O.N=C=S
reaction energy: 1.51 ± 0.02 eV

reactant: N#CSC(N)=C=O
product: N#CC(=O)C(N)=S
reaction energy: -0.95 ± 0.02 eV

reactant: N#CSC(N)=C=O
product: C#N.N=C1SC1=O
reaction energy: 0.84 ± 0.02 eV

---

reactant: BNCCCOC
product: BNCC=C.CO
reaction energy: 0.78 ± 0.02 eV

reactant: BNCCCOC
product: BN(C)CCCO
reaction energy: -0.13 ± 0.02 eV

reactant: BNCCCOC
product: CBNCCCO
reaction energy: -0.79 ± 0.02 eV

---

reactant: CC1=C2OC12S.CN1CC1(N)F
product: CC1=C(S)O[C@@]12CN(C)[C@]2(N)F
reaction energy: -3.60 ± 0.04 eV

---

reactant: O=C=C1OCNCS1
product: C=NCSC(=O)C=O
reaction energy: -0.38 ± 0.02 eV

reactant: O=C=C1OCNCS1
product: O=C1CNCSC1=O
reaction energy: -1.17 ± 0.02 eV

reactant: O=C=C1OCNCS1
product: C=NCOC(S)=C=O
reaction energy: 0.76 ± 0.02 eV

reactant: O=C=C1OCNCS1
product: O=C1SC12CNCO2
reaction energy: -0.43 ± 0.03 eV

reactant: O=C=C1OCNCS1
product: C=NCOC(=S)C=O
reaction energy: 0.04 ± 0.02 eV

reactant: O=C=C1OCNCS1
product: [O-]/C=C1/OC=[NH+]CS1
reaction energy: 0.78 ± 0.02 eV

reactant: O=C=C1OCNCS1
product: OC12[C]OCN1CS2
reaction energy: 1.64 ± 0.03 eV